Calculated relative energies of isomers, eV (electronic energies, gas phase; best shapes found; ±0.02 eV)

isomer,energy
N=C1OCC=C1N,0.00
NC1=CCON=C1,1.97
NC1=CNOC=C1,2.38
NC1=CN2OC2C1,2.41
C=C/C(N)=C\N=O,2.55
NC1=CCON[C]1,3.37

isomer,energy
NCC(=O)CCBr,0.00
NC/C(O)=C\CBr,0.36
N/C=C(/O)CCBr,0.44

isomer,energy
C=C(CF)CC(C)S,0.00
CCC/C(=C/S)CF,0.00
C=C(CF)C(C)CS,0.04
C=C(CS)C(C)CF,0.04
C[C@@H]1C[C@@](S)(CF)C1,0.06
C[C@H]1C[C@@]1(CF)CS,0.22

isomer,energy
N/C=C1\COCN1C=O,0.00
N=CC1=COCN1CO,0.69
NC1OCN2COC=C12,0.81
C=[N+]1COC(N)/C1=C/[O-],0.97
N[C@H]1OCN2CO[C][C@@H]12,2.10
NC1OC[N+]2=COC[C-]12,2.32
C=[N+]1COC=C1C(N)[O-],2.73